O=C=CCF with 5 partners: lowest calculated barriers found (gas phase, no zero-point energy; reactants and products apart; closed-shell steps only; ±2 kJ/mol)

- methanethiol → C=CC(=O)SC.F (barrier 89 kJ/mol, reaction energy -100 kJ/mol)
- methylborane → CBO/C=C/CF (barrier 26 kJ/mol, reaction energy -241 kJ/mol)
- vinyl alcohol → O=CCC(=O)CCF (barrier 79 kJ/mol, reaction energy -146 kJ/mol)
- phenol → O/C(=C\CF)Oc1ccccc1 (barrier 146 kJ/mol, reaction energy -48 kJ/mol)
- trimethylphosphine → CC(=O)C(CF)P(C)C (barrier 258 kJ/mol, reaction energy -116 kJ/mol)